Isomers, calculated energies in kJ/mol (electronic energies, gas phase; best shapes found; ±3 kJ/mol)

| isomer | energy |
|---|---|
| C=C=CC1=NSCCN1C | 0 |
| C=C=C=C1NSCCN1C | 79 |
| C=C=C=C1N(C)CC[NH+]1[S-] | 154 |

| isomer | energy |
|---|---|
| C[C@]1(O)C[C@H]1PN | 0 |
| CC(C)(C=P)ON | 179 |
| C[C@]1(ON)C[C@H]1P | 209 |

| isomer | energy |
|---|---|
| CSOc1cc(Cl)no1 | 0 |
| CS(=O)c1cc(Cl)no1 | 15 |
| CSC(=O)/C=C(/Cl)N=O | 47 |
| [CH2-][S+](O)c1cc(Cl)no1 | 136 |
| C[S+](O)C1=C=C(Cl)[N-]O1 | 272 |

| isomer | energy |
|---|---|
| N=C=CC(=O)CC(=O)O | 0 |
| O=C(O)Cc1ccno1 | 25 |
| OC(O)=Cc1ccno1 | 103 |